Substituent effects on [R]CC=N with nitrone ([3+2] cycloaddition), computed (gas phase, electronic energies; relative to separate molecules; lowest routes found; machine-learned potential, ±0.6 kcal/mol)

R = methoxymethyl: C=[N+](C)[O-].COCCC=N → COCCC1NCN(C)O1

| R | barrier (kcal/mol) | reaction energy (kcal/mol) |
|---|---|---|
| H | 11 | -25 |
| methylthio | 12 | -26 |
| methoxy | 12 | -25 |
| propargyl | 13 | -24 |
| methoxymethyl | 13 | -24 |
| hydroxy | 14 | -23 |
| silyl | 14 | -24 |
| amino | 16 | -25 |